Lowest calculated barriers found (gas phase, no zero-point energy; reactants and products apart; closed-shell steps only; machine-learned potential)

From BrCPc1cccs1
1. C=[PH](Br)c1cccs1; reaction energy 39 ± 2 kJ/mol, barrier 200 ± 2 kJ/mol  ([1,2] shift of a group)
2. BrPCc1cccs1; reaction energy -65 ± 2 kJ/mol, barrier 210 ± 2 kJ/mol
3. BrCP1[C@@H]2C=CS[C@@H]21; reaction energy 75 ± 2 kJ/mol, barrier 245 ± 9 kJ/mol
4. BrC/P=C1\CC=CS1; reaction energy 75 ± 2 kJ/mol, barrier 326 ± 2 kJ/mol  ([1,3] hydrogen shift)
5. BrC/P=C1/C=CCS1; reaction energy 47 ± 2 kJ/mol, barrier 333 ± 2 kJ/mol  ([1,5] hydrogen shift)
6. Br[C@@H]1P[C@]12C=CCS2; reaction energy 103 ± 2 kJ/mol, barrier 335 ± 3 kJ/mol

From Cc1ccc(PCCO)cc1
1. CC1=C[C@@H]2OCCP[C@H]2C=C1; reaction energy 87 ± 3 kJ/mol, barrier 331 ± 3 kJ/mol
2. C=Pc1ccc(C)cc1.CO; reaction energy 106 ± 3 kJ/mol, barrier 341 ± 3 kJ/mol  (loss of methanol)
3. OCCPC1=C[C@@H]2C[C@@H]2C=C1; reaction energy 154 ± 3 kJ/mol, barrier 367 ± 9 kJ/mol
4. C=O.CPc1ccc(C)cc1; reaction energy 78 ± 3 kJ/mol, barrier 387 ± 3 kJ/mol  (loss of formaldehyde)

From COc1c[nH]c(O)c1S
1. COC1=CNC(=O)C1S; reaction energy -16 ± 3 kJ/mol, barrier 172 ± 3 kJ/mol
2. COC1=C(S)C(O)=NC1; reaction energy 1 ± 3 kJ/mol, barrier 190 ± 3 kJ/mol  ([1,5] hydrogen shift)
3. COC1=C(S)C(O)N=C1; reaction energy 65 ± 3 kJ/mol, barrier 213 ± 3 kJ/mol  ([1,5] hydrogen shift)

From FCCP
1. C=CP.F; reaction energy 59 ± 1 kJ/mol, barrier 268 ± 1 kJ/mol  (loss of hydrogen fluoride)
2. C=C.FP; reaction energy 37 ± 1 kJ/mol, barrier 268 ± 1 kJ/mol  (loss of ethylene)
3. C1CP1.F; reaction energy 40 ± 1 kJ/mol, barrier 278 ± 1 kJ/mol  (loss of hydrogen fluoride)
4. C=CF.P; reaction energy 109 ± 1 kJ/mol, barrier 324 ± 1 kJ/mol
5. C=P.CF; reaction energy 115 ± 1 kJ/mol, barrier 368 ± 1 kJ/mol  (loss of fluoromethane)
6. CC(F)P; reaction energy 7 ± 1 kJ/mol, barrier 380 ± 1 kJ/mol

From C#CC(=S)C=S.CN(C)/N=C\N
1. C=C=C(C=S)SN/C=N\N(C)C; reaction energy -52 ± 4 kJ/mol, barrier 141 ± 4 kJ/mol  (addition)
2. C#CC(=S)C(S)N(C=N)N(C)C; reaction energy -52 ± 4 kJ/mol, barrier 145 ± 4 kJ/mol  (addition)

From CPc1ccco1
1. CP1[C@@H]2C=CO[C@@H]21; reaction energy 76 ± 2 kJ/mol, barrier 241 ± 9 kJ/mol
2. C/P=C1\C=CCO1; reaction energy 56 ± 2 kJ/mol, barrier 296 ± 2 kJ/mol  ([1,5] hydrogen shift)
3. C/P=C1/C=CCO1; reaction energy 45 ± 2 kJ/mol, barrier 298 ± 2 kJ/mol  ([1,5] hydrogen shift)
4. C/P=C1/CC=CO1; reaction energy 65 ± 2 kJ/mol, barrier 302 ± 2 kJ/mol  ([1,3] hydrogen shift)
5. CP=C=C/C=C\O; reaction energy 122 ± 2 kJ/mol, barrier 320 ± 2 kJ/mol
6. C1=CC2(CP2)OC1; reaction energy 98 ± 2 kJ/mol, barrier 333 ± 2 kJ/mol
7. CPC=C=CC=O; reaction energy 114 ± 2 kJ/mol, barrier 349 ± 2 kJ/mol

From NPCB(O)O
1. C=P.NB(O)O; reaction energy 57 ± 2 kJ/mol, barrier 148 ± 2 kJ/mol
2. O.O[B-]12C[PH]1=[NH+]2; reaction energy 124 ± 2 kJ/mol, barrier 202 ± 2 kJ/mol  (loss of water)
3. C=PN.OBO; reaction energy 137 ± 2 kJ/mol, barrier 209 ± 2 kJ/mol
4. CPN.O=BO; reaction energy 120 ± 2 kJ/mol, barrier 308 ± 2 kJ/mol
5. N=PCB(O)O.[H][H]; reaction energy 141 ± 2 kJ/mol, barrier 332 ± 2 kJ/mol  (loss of hydrogen)

From CN(C#N)C1=CON1C
1. C/N=C(/C=O)N(C)C#N; reaction energy -253 ± 3 kJ/mol, barrier 72 ± 3 kJ/mol  (ring opening)
2. C/N=C(\C=O)N(C)C#N; reaction energy -252 ± 3 kJ/mol, barrier 89 ± 9 kJ/mol  (ring opening)